Retro-[4+2] cycloaddition, calculated (gas phase, electronic energies; products apart; closed-shell steps only)

barrier, reaction energy in kcal/mol
- C1=N[C@@H]2CO[C@H]1N2 → C=O.c1c[nH]cn1: 18.0 ± 0.5, -7.8 ± 0.5
- COC1OC=CCO1 → C=CC=O.COC=O: 29.4 ± 0.3, -1.8 ± 0.3
- CC1=C=NC(C)(C)NN1 → CC#CN=C(C)C.N=N: 30.3 ± 0.6, 14.6 ± 0.7
- CC1=C(C)SC(C)SC1 → C=C(C)C(C)=S.CC=S: 36.7 ± 0.7, 35.2 ± 0.7
- CC1=C=C[C@@H](C)[C@H](C)N1 → C#CC(C)=N.C/C=C/C: 46.4 ± 0.6, 12.8 ± 0.6
- CC1=NC(Cl)(C#N)N=CC1 → C#N.C=C(C)/N=C(\Cl)C#N: 53.1 ± 0.7, 25.6 ± 0.7
- CC1=C(C)SC(C)CC1 → C=C(C)C(C)=S.C=CC: 55.2 ± 0.6, 40.2 ± 0.6
- NN[C@@H]1C=N[C@H](O)CC1 → C=C.NN/C=C/N=C/O: 56.7 ± 0.6, 33.4 ± 0.6
- CC1CCCC=C1C#N → C=C.C=C/C(C#N)=C/C: 65.7 ± 0.7, 44.6 ± 0.6
- CCC1=C(C)OC=CC1C → C#C.C/C=C(/CC)C(C)=O: 74.4 ± 0.4, 44.9 ± 0.4